Easiest calculated reactions found for CC(=O)/C=C/[SiH3], by partner (gas phase, electronic energies; relative to separate molecules; from a machine-learned potential, ±3 kJ/mol)

ozone: CC(=O)[C@H]1OOO[C@@H]1[SiH3], barrier 7 kJ/mol, ΔE -213 kJ/mol
2-methoxybutadiene: COC1=CC[C@H](C(C)=O)[C@@H]([SiH3])C1, barrier 72 kJ/mol, ΔE -167 kJ/mol
dimethylamine: CN(C)C(C)(O)/C=C/[SiH3], barrier 111 kJ/mol, ΔE -37 kJ/mol
acetic acid: CC(=O)CC([SiH3])OC(C)=O, barrier 130 kJ/mol, ΔE -46 kJ/mol
hydroxylamine: CC(O)(/C=C/[SiH3])NO, barrier 136 kJ/mol, ΔE -49 kJ/mol
trimethylamine: CC(=O)C(C[SiH3])CN(C)C, barrier 180 kJ/mol, ΔE -97 kJ/mol